Computed reactant, transition state and product (gas phase, no zero-point energy; machine-learned potential, ±0.6 kcal/mol)

CCC(C)(F)CC=N → C=C(CC)CC=N.F (loss of hydrogen fluoride)

Start (Å)
C -1.87 0.52 0.37
C -0.85 -0.52 0.83
C 0.60 -0.12 0.60
C 1.04 1.05 1.45
F 1.37 -1.23 1.00
C 0.93 0.13 -0.87
C 0.57 -1.03 -1.75
N -0.28 -0.90 -2.69
H -1.72 1.48 0.86
H -2.88 0.18 0.61
H -1.82 0.67 -0.71
H -1.03 -1.46 0.31
H -0.96 -0.71 1.90
H 2.11 1.20 1.34
H 0.53 1.96 1.16
H 0.82 0.85 2.50
H 2.00 0.32 -0.94
H 0.41 1.01 -1.23
H 1.08 -1.97 -1.53
H -0.40 -1.78 -3.18

Saddle point (Å), 56.3 kcal/mol above the start
C -2.03 0.36 0.52
C -0.79 -0.46 0.88
C 0.43 0.29 0.46
C 1.13 1.08 1.39
F 1.78 -1.22 0.80
C 0.74 0.39 -0.99
C 0.54 -0.88 -1.75
N -0.39 -0.96 -2.62
H -1.99 1.36 0.96
H -2.92 -0.14 0.89
H -2.13 0.47 -0.56
H -0.83 -1.42 0.38
H -0.75 -0.63 1.95
H 1.78 0.00 1.41
H 1.77 1.86 1.01
H 0.67 1.25 2.36
H 1.77 0.75 -1.10
H 0.07 1.16 -1.40
H 1.22 -1.69 -1.49
H -0.40 -1.89 -3.04

Product (Å), +12.4 kcal/mol from the start
C -2.18 0.43 0.37
C -0.92 -0.24 0.93
C 0.34 0.47 0.52
C 1.19 0.97 1.43
F 2.39 -1.81 0.91
C 0.59 0.63 -0.96
C 0.53 -0.67 -1.69
N -0.37 -0.87 -2.57
H -2.23 1.47 0.68
H -3.07 -0.07 0.75
H -2.20 0.39 -0.71
H -0.88 -1.27 0.56
H -0.97 -0.29 2.02
H 1.96 -1.00 1.08
H 2.09 1.49 1.13
H 0.99 0.89 2.49
H 1.57 1.08 -1.11
H -0.16 1.29 -1.39
H 1.27 -1.42 -1.42
H -0.27 -1.80 -2.98

Bond lengths, start to saddle to product (Å; atoms in order): C3-F5 1.41, 2.05, 3.09; C4-H14 1.09, 1.26, 2.14; F5-H14 2.56, 1.36, 0.93